Isomers, calculated energies in kcal/mol (electronic energies, gas phase; best shapes found)

C=CC1=NCCCC1  0.0
C1=C2CCCCN2C1  19.6 ± 0.6
C=CCCC1=NCC1  26.7 ± 0.6
C=CCCC1=CCN1  36.9 ± 0.6
[CH-]1CCCC2=[N+]1CC2  43.3 ± 0.6
C1=C2[CH-]CCC[NH+]2C1  68.5 ± 0.6

---

N=C(CO)C(O)S  0.0
N/C(CO)=C(/O)S  2.4 ± 0.5
N[C@]1([C@@H](O)S)CO1  11.7 ± 0.5
N/C(=C\O)COS  21.9 ± 0.5

---

C/N=C/CCC(=N)/C(C)=N\O  0.0
CN1CCCC(=N)C1(C)N=O  8.4 ± 0.8
CC(N=O)N(C)CCCC#N  12.1 ± 0.8
CCCN(C)C(C)(C#N)N=O  17.2 ± 0.8
C/C(=N/O)N(C)CCC=C=N  18.4 ± 0.8

---

C=COC1NCPO1  0.0
O=CCC/N=C/OP  0.4 ± 0.6
C=CO/C=[N+](\C)P[O-]  10.2 ± 0.6
C=COC(N=C)OP  22.8 ± 0.6

---

O=C=C/C=C/B(O)O  0.0
O=C1C=CC1B(O)O  5.9 ± 0.6
O=C1C[C@H]1[C@@H]1OB1O  56.4 ± 0.6

---

C=C[C@]1(CC)CSSC[C@H]1C  0.0
C=C/C(CC)=C(\C)CSSC  13.1 ± 0.8
C=C(CSSC)/C(=C\C)CC  15.3 ± 0.8

---

CCC[S+]1[C-]=C1C(C)=C=O  0.0
CC#COC#CSCCC  20.7 ± 0.7
C=C=C=[O+]/[C-]=C/SCCC  58.5 ± 2.1

---

C=C=C(C)C=C=O  0.0
CC1=C(C)C1=C=O  28.4 ± 0.3
C=C=C(C)C#CO  31.6 ± 0.3

---

C[SiH2]N1C(=S)CCP1N  0.0
CCC(=S)N([SiH2]C)P=N  24.1 ± 0.6
C[SiH2]NC(=S)CCP=N  30.9 ± 0.6

---

C/C(F)=C(C=O)\C(P)=C/CCl  0.0
C/C(F)=C(C=O)/C(P)=C\CCl  1.5 ± 0.8
C/C=C1\P[C@]1(C=O)[C@@](C)(F)Cl  2.5 ± 0.8
C=C/C(P)=C(/C=O)C(C)(F)Cl  4.4 ± 0.8
C=CC(=P)/C(=C\O)C(C)(F)Cl  6.9 ± 0.8